Computed reactions and their energies (gas phase, no zero-point energy; relative to separate molecules; products apart, ions in contact; closed-shell steps only)

reaction, reaction energy (kcal/mol)
CC(C#N)(ON)C(=N)P -> CC(C#N)(ON)C(N)=P | -5 ± 1
CC(C#N)(ON)C(=N)P -> CC(=C=N)ON.N#CP | 33 ± 1
CC(C#N)(ON)C(=N)P -> CC(C#N)(O[NH-])C(=[NH2+])P | 39 ± 2
CC(C#N)(ON)C(=N)P -> CC(=C=N)C(=N)P.N=O | 44 ± 1
CC(C#N)(ON)C(=N)P -> CC(=C=N)ON.N=C=P | 50 ± 1
CC(C#N)(ON)C(=N)P -> CC1(ON)[C]NPC1=N | 29 ± 1
FC1=CC1S.N#CCO -> N=C(CO)C1C(F)=C1S | -16 ± 1
FC1=CC1S.N#CCO -> OC=C=N[C@H]1[C@H](F)[C@@H]1S | -17 ± 1
C=C(Cl)C(N)(Br)CC -> C=C(Cl)C(=[NH2+])CC.[Br-] | 5 ± 1
C=C(Cl)C(N)(Br)CC -> CCC(=N)C(C)(Cl)Br | -2 ± 1
C=C(Cl)C(N)(Br)CC -> C/C(Cl)=C(/N)Br.C=C | 26 ± 1
C=C(Cl)C(N)(Br)CC -> C#CC(N)(Br)CC.Cl | 33 ± 1
C=C(Cl)C(N)(Br)CC -> C=C(Cl)/C(Br)=C/C.N | 20 ± 1
C=C(Cl)C(N)(Br)CC -> C=CCl.CCC(=N)Br | 19 ± 1